Computed reactions, easiest found (gas phase, electronic energies; reactants and products apart; from a machine-learned potential, ±0.5 kcal/mol)

Reactant: CC(N)CC(=S)Cl
Product: C=C(S)Cl.C=CN
Barrier: 41.7 kcal/mol
Reaction energy: 29.5 kcal/mol

Reactant: CC(N)CC(=S)Cl
Product: CC([NH3+])/C=C(/[S-])Cl
Barrier: 47.0 kcal/mol
Reaction energy: 25.9 kcal/mol

Reactant: CC(N)CC(=S)Cl
Product: CC(N)C=C=S.Cl
Barrier: 49.1 kcal/mol
Reaction energy: 22.1 kcal/mol

Reactant: CC(N)CC(=S)Cl
Product: C[C@@H]1C[C@@](S)(Cl)N1
Barrier: 63.8 kcal/mol
Reaction energy: 11.1 kcal/mol

Reactant: CC(N)CC(=S)Cl
Product: CC(N)/C=C(\S)Cl
Barrier: 66.0 kcal/mol
Reaction energy: 6.2 kcal/mol

Reactant: CC(N)CC(=S)Cl
Product: C=CCC(=S)Cl.N
Barrier: 75.2 kcal/mol
Reaction energy: 17.9 kcal/mol


Reactant: COC(=O)/C=C/N.c1c[nH]cn1
Product: COC(=O)C[C@@H](N)[C@H]1C=NC=N1
Barrier: 40.9 kcal/mol
Reaction energy: -1.6 kcal/mol

Reactant: COC(=O)/C=C/N.c1c[nH]cn1
Product: COC(=O)[C@@H](C=N)[C@@H]1CNC=N1
Barrier: 49.8 kcal/mol
Reaction energy: 1.9 kcal/mol